[R]CC(=O)OC(C)=O with hydroxyborane (addition): calculated barriers for 5 substituents R (gas phase, no zero-point energy; relative to separate molecules; lowest routes found; machine-learned potential, ±0.8 kcal/mol)

R = methylthio: BO.CSCC(=O)OC(C)=O → CSCC(=O)OC(C)OBO

R,barrier / kcal/mol,reaction energy / kcal/mol
isopropyl,15,-50
aminomethyl,15,-48
2-oxopropyl,15,-44
methylthio,16,-49
acetamido,18,-49